Computed reactant, transition state and product (gas phase, electronic energies; ±3 kJ/mol)

N=C(C#CO)C(=S)B1CCN1 → NC(=C=C=O)C(=S)B1CCN1 ([1,5] hydrogen shift)

Reactant (Å):
N 1.69 0.70 -0.56
C 0.68 0.32 -1.27
C 0.67 0.33 -2.70
C 0.74 0.33 -3.91
O 0.71 0.30 -5.21
C -0.54 -0.14 -0.55
S -1.90 -0.50 -1.37
B -0.52 -0.28 1.02
C -1.54 -0.79 2.14
C -0.39 -0.38 3.11
N 0.43 0.05 1.97
H 2.44 1.00 -1.18
H 1.57 0.56 -5.56
H -1.77 -1.85 2.15
H -2.46 -0.23 2.28
H -0.64 0.43 3.79
H 0.05 -1.20 3.67
H 1.36 0.45 1.97

Transition state (Å), 255 kJ/mol above it:
N 1.23 0.97 -1.21
C -0.05 0.84 -1.60
C -0.38 0.91 -2.98
C 0.59 0.48 -3.66
O 1.78 0.10 -3.56
C -1.05 0.34 -0.62
S -2.63 0.48 -1.00
B -0.60 -0.25 0.76
C -1.30 -0.93 2.02
C 0.16 -0.98 2.57
N 0.66 -0.35 1.34
H 1.66 1.80 -1.63
H 1.81 0.31 -2.39
H -1.77 -1.90 1.89
H -1.97 -0.30 2.61
H 0.33 -0.38 3.46
H 0.55 -1.99 2.73
H 1.59 -0.09 1.09

Product (Å), at -87 kJ/mol:
N 1.28 1.27 -1.08
C 0.21 0.63 -1.65
C 0.16 0.20 -2.92
C 0.85 0.12 -4.01
O 1.33 -0.04 -5.06
C -0.90 0.34 -0.69
S -2.44 0.62 -1.13
B -0.58 -0.25 0.73
C -1.38 -0.79 1.99
C 0.04 -1.06 2.56
N 0.65 -0.51 1.34
H 1.14 1.76 -0.22
H 1.98 1.62 -1.70
H -1.98 -1.69 1.84
H -1.96 -0.07 2.56
H 0.29 -0.49 3.45
H 0.28 -2.11 2.71
H 1.63 -0.47 1.10

Bond lengths, start to saddle to product (Å; atoms in order): O5-H13 0.96, 1.20, 3.80; N1-H13 5.00, 1.47, 1.00


C[SiH2]/C(C)=C(/CO)C(=N)S → C[C@H]1C(CO)=C(S)N[Si@H]1C

Reactant (Å):
C -2.11 1.99 -0.39
Si -0.74 1.62 0.83
C -0.20 -0.20 0.87
C -0.88 -1.00 1.95
C 0.70 -0.74 0.02
C 1.19 -2.16 0.07
O 0.69 -2.96 -0.99
C 1.24 0.12 -1.06
N 0.63 1.19 -1.38
S 2.74 -0.48 -1.82
H -2.21 1.17 -1.10
H -3.06 2.14 0.11
H -1.87 2.88 -0.96
H -1.33 1.78 2.19
H 0.40 2.56 0.80
H -0.47 -0.73 2.93
H -0.80 -2.07 1.82
H -1.94 -0.75 1.99
H 0.87 -2.64 0.99
H 2.29 -2.18 0.08
H 1.11 -2.66 -1.80
H 1.11 1.74 -2.09
H 2.74 0.42 -2.81

Transition state (Å), 120 kJ/mol above it:
C -1.98 2.08 -0.73
Si -0.64 1.51 0.47
C -0.24 -0.24 0.90
C -0.73 -0.90 2.14
C 0.63 -0.84 -0.02
C 1.17 -2.24 0.06
O 0.50 -3.14 -0.81
C 1.11 0.07 -0.98
N 0.63 1.31 -0.91
S 2.43 -0.39 -2.04
H -2.05 1.45 -1.62
H -2.95 2.09 -0.22
H -1.79 3.11 -1.06
H -1.17 2.19 1.70
H 0.72 1.29 1.31
H -0.94 -0.16 2.91
H -0.04 -1.64 2.54
H -1.68 -1.41 1.92
H 1.02 -2.64 1.06
H 2.24 -2.26 -0.14
H 0.59 -2.80 -1.71
H 1.01 2.00 -1.54
H 2.23 0.58 -2.94

Product (Å), at -141 kJ/mol:
C -2.15 1.88 -0.21
Si -0.40 1.64 0.37
C -0.03 -0.07 1.08
C -1.26 -0.97 1.23
C 1.00 -0.61 0.11
C 1.53 -2.00 0.25
O 0.64 -2.99 -0.26
C 1.38 0.25 -0.86
N 0.73 1.49 -0.95
S 2.66 -0.08 -2.03
H -2.44 1.09 -0.89
H -2.84 1.87 0.63
H -2.27 2.84 -0.72
H -0.04 2.77 1.26
H 0.44 0.03 2.07
H -1.97 -0.54 1.95
H -0.98 -1.96 1.59
H -1.78 -1.11 0.28
H 1.66 -2.25 1.30
H 2.50 -2.09 -0.24
H 0.47 -2.77 -1.18
H 1.24 2.22 -1.42
H 2.00 0.40 -3.09

Changing bonds at start, saddle and product (Å; atoms numbered as listed): Si2-H15 1.48, 1.62, 2.48; Si2-N9 2.64, 1.88, 1.75; C3-H15 2.82, 1.85, 1.10